Ring opening, calculated (electronic energies, gas phase; machine-learned potential)

(reaction energy, barrier; kJ/mol)
CC(=S)C1C=C1N → C/C([S-])=C\C=C=[NH2+]: 4 ± 2, 103 ± 2
CC1NC=C1CO → C/C=C(/C=N)CO: -74 ± 2, 118 ± 2
CC[C@H]1N[C@@H]1N=O → CC/C=[NH+]\C=N\[O-]: 27 ± 2, 132 ± 2
O=C(F)N1NN1 → N=[NH+]/N=C(/[O-])F: -130 ± 2, 134 ± 2
C[C@H]1C(=N)CC=C[C@]12CC=N2 → C=C/N=C1/C=CCC(=N)C1C: -39 ± 3, 137 ± 3
CN1CC=C1N=C=O → C=C/C(N=C=O)=N\C: -80 ± 2, 171 ± 3
C[C@]12CS[C@H]1N2 → C[C-]1CSC=[NH+]1: 31 ± 2, 197 ± 9
CC1CSSN1 → CC(C[S-])[NH+]=S: 185 ± 9, 204 ± 9
C/C(O)=C/C1CN1C → C=[N+](C)[CH-]/C=C(/C)O: 65 ± 2, 220 ± 2
CPC#C/N=C(/Br)C1CCO1 → C[PH]#CC#[N+]/C(Br)=C\CC[O-]: 186 ± 9, 229 ± 9